Hydrogen shift, calculated barrier and reaction energy (gas phase, no zero-point energy; closed-shell steps only; machine-learned potential, ±2 kJ/mol)

(barrier, reaction energy; kJ/mol)
CC1=C(C)C(C)NN1>>CC1=[NH+][N-][C@H](C)[C@@H]1C  225  63
CC1SC(C#N)=C(Br)C1=O>>CC1=C([O-])C(Br)C(C#N)=[S+]1  248  111
CB1NCC1C>>C[BH-]1[NH+]=CC1C  257  111
CCC1CNCC1=S>>CC[C@H]1C=[NH+]C[C@H]1[S-]  257  118
CN1CSCC1(C)O>>C[NH+]1CS[CH-]C1(C)O  319  291
CN1C[C@H](F)NCN1[C@@H](O)F>>CN1[CH-][C@H](F)[NH2+]CN1[C@@H](O)F  351  334